Calculated barriers for different R in [R]C1CCO1 (electronic energies, gas phase; closed-shell steps only; lowest routes found; from a machine-learned potential)

R = fluoromethyl: FCC1CCO1 → OC/C=C/CF

| R | barrier (kcal/mol) | reaction energy (kcal/mol) |
|---|---|---|
| dimethylamino | 56.8 ± 0.5 | -8.0 ± 0.5 |
| 2-hydroxyethyl | 65.1 ± 0.3 | -6.3 ± 0.3 |
| 4-aminophenyl | 85.2 ± 0.8 | -11.2 ± 0.8 |
| cyclopropyl | 86.5 ± 0.3 | -7.7 ± 0.3 |
| trimethylsilyl | 86.9 ± 0.6 | -14.2 ± 0.6 |
| methyl | 87.4 ± 0.2 | -8.1 ± 0.2 |
| isopropyl | 87.6 ± 0.3 | -7.1 ± 0.3 |
| isopropenyl | 87.8 ± 0.3 | -12.1 ± 0.3 |
| silyl | 87.8 ± 0.3 | -15.0 ± 0.3 |
| tert-butyl | 87.8 ± 0.3 | -7.2 ± 0.3 |
| allyl | 87.8 ± 0.3 | -7.5 ± 0.3 |
| cyclobutyl | 88.0 ± 0.3 | -7.6 ± 0.3 |
| benzyl | 88.1 ± 0.4 | -6.9 ± 0.4 |
| methoxymethyl | 88.1 ± 0.3 | -7.4 ± 0.3 |
| fluoromethyl | 88.6 ± 0.4 | -7.4 ± 0.4 |
| vinyl | 88.9 ± 0.2 | -12.6 ± 0.2 |
| dimethylphosphino | 89.1 ± 0.5 | -9.8 ± 0.5 |
| trifluoromethoxy | 89.2 ± 0.6 | -2.1 ± 0.6 |
| propargyl | 89.2 ± 0.3 | -6.9 ± 0.3 |
| 4-(trifluoromethyl)phenyl | 89.3 ± 1.0 | -10.5 ± 1.0 |
| 4-pyridyl | 89.4 ± 0.7 | -10.6 ± 0.7 |
| phenyl | 89.4 ± 0.4 | -10.8 ± 0.4 |
| cyanomethyl | 89.6 ± 0.5 | -6.8 ± 0.5 |
| 4-cyanophenyl | 89.9 ± 0.8 | -10.5 ± 0.8 |
| fluoro | 89.9 ± 0.3 | 0.3 ± 0.3 |
| chloromethyl | 90.0 ± 0.4 | -7.2 ± 0.4 |
| hydroxymethyl | 90.2 ± 0.2 | -5.3 ± 0.2 |
| chloro | 90.4 ± 0.3 | -5.1 ± 0.3 |
| 2-thienyl | 90.5 ± 0.6 | -11.9 ± 0.6 |
| dihydroxyboryl | 90.5 ± 0.5 | -11.9 ± 0.5 |
| bromo | 91.1 ± 0.3 | -4.9 ± 0.3 |